Computed reactant, transition state and product (gas phase, electronic energies; ±0.8 kcal/mol)

C=NOC(=C)O/C(=C\[SiH3])CN → C#N.CC(=O)O/C(=C\[SiH3])CN (loss of hydrogen cyanide)

Reactant (Å):
C 1.430 -1.698 1.641
N 2.017 -0.644 1.244
O 1.956 -0.393 -0.162
C 0.987 -1.048 -0.869
C 1.278 -1.958 -1.792
O -0.298 -0.710 -0.562
C -0.578 0.637 -0.340
C -1.399 0.958 0.659
Si -2.174 -0.265 1.814
C -0.022 1.575 -1.375
N -0.189 2.961 -0.965
H 1.499 -1.885 2.702
H 0.894 -2.389 0.998
H 2.300 -2.274 -1.915
H 0.499 -2.363 -2.416
H -1.661 2.006 0.710
H -1.235 -1.334 2.202
H -3.360 -0.897 1.199
H -2.611 0.441 3.034
H 1.014 1.298 -1.583
H -0.585 1.414 -2.297
H 0.446 3.172 -0.207
H 0.052 3.575 -1.731

Transition state (Å), 13.7 kcal/mol above it:
C 2.179 -1.305 1.590
N 2.330 -0.125 1.263
O 1.776 -0.043 -0.561
C 0.879 -0.916 -0.767
C 1.175 -2.242 -0.985
O -0.444 -0.612 -0.607
C -0.855 0.715 -0.500
C -1.913 0.941 0.280
Si -2.733 -0.386 1.276
C -0.172 1.757 -1.351
N 0.614 2.673 -0.529
H 2.462 -1.636 2.583
H 1.733 -2.057 0.863
H 2.201 -2.502 -1.187
H 0.390 -2.969 -1.127
H -2.276 1.962 0.294
H -1.782 -1.019 2.214
H -3.297 -1.443 0.413
H -3.835 0.213 2.055
H 0.398 1.257 -2.139
H -0.957 2.337 -1.834
H 1.403 2.169 -0.144
H 0.986 3.412 -1.111

Product (Å), at -61.2 kcal/mol:
C 0.302 -3.351 3.080
N 0.305 -3.565 1.944
O 1.907 0.288 -0.688
C 1.083 -0.574 -0.855
C 1.352 -2.023 -1.090
O -0.254 -0.316 -0.848
C -0.590 1.035 -0.672
C -1.258 1.376 0.426
Si -1.665 0.163 1.765
C -0.198 1.950 -1.802
N 0.385 3.171 -1.259
H 0.299 -3.145 4.131
H 0.882 -2.612 -0.306
H 2.423 -2.193 -1.094
H 0.925 -2.323 -2.044
H -1.531 2.422 0.503
H -0.427 -0.386 2.359
H -2.477 -0.962 1.261
H -2.417 0.856 2.830
H 0.459 1.401 -2.481
H -1.097 2.218 -2.360
H 1.258 2.934 -0.804
H 0.599 3.815 -2.008

Changing bonds at start, saddle and product (Å; atoms numbered as listed): C1–H13 1.08, 1.14, 3.51; N2–O3 1.43, 1.91, 4.93; C5–H13 2.85, 1.94, 1.09


CCC(SOS)N(C)Cl → CC/C(=N/C)SOS.Cl (loss of hydrogen chloride)

Reactant (Å):
C -0.874 2.280 -0.638
C 0.457 1.614 -0.312
C 0.317 0.151 0.108
S -0.690 0.129 1.603
O -0.219 -1.309 2.324
S 1.270 -1.333 3.085
N -0.307 -0.658 -0.952
C -0.512 -2.056 -0.573
Cl 0.815 -0.685 -2.310
H -1.389 1.740 -1.429
H -1.533 2.311 0.232
H -0.713 3.304 -0.964
H 1.113 1.652 -1.179
H 0.961 2.139 0.499
H 1.299 -0.252 0.393
H 1.979 -1.835 2.061
H -1.248 -2.083 0.225
H -0.899 -2.586 -1.438
H 0.411 -2.539 -0.234

Transition state (Å), 51.6 kcal/mol above it:
C -1.073 2.322 -0.376
C 0.296 1.655 -0.331
C 0.199 0.176 0.025
S -0.430 -0.087 1.699
O 0.259 -1.545 2.123
S 1.841 -1.515 2.698
N -0.182 -0.623 -1.032
C -0.864 -1.849 -0.740
Cl 2.234 -1.502 -1.068
H -1.716 1.829 -1.104
H -1.568 2.285 0.596
H -0.981 3.370 -0.657
H 0.783 1.716 -1.303
H 0.938 2.142 0.403
H 1.306 -0.253 0.032
H 2.433 -1.748 1.511
H -1.880 -1.532 -0.454
H -0.903 -2.465 -1.631
H -0.457 -2.392 0.111

Product (Å), at -24.4 kcal/mol:
C -0.792 2.536 -0.323
C 0.365 1.551 -0.152
C -0.126 0.169 0.176
S -1.183 0.116 1.611
O -0.767 -1.358 2.269
S 0.711 -1.423 3.058
N 0.211 -0.831 -0.533
C -0.365 -2.156 -0.378
Cl 2.166 -0.607 -2.828
H -1.462 2.213 -1.118
H -1.372 2.640 0.595
H -0.408 3.520 -0.578
H 0.952 1.487 -1.066
H 1.018 1.886 0.655
H 1.310 -0.684 -1.807
H 1.482 -1.567 1.966
H -1.401 -2.111 -0.038
H -0.311 -2.646 -1.346
H 0.205 -2.750 0.335

Changing bonds at start, saddle and product (Å; atoms numbered as listed): C3–H15 1.10, 1.19, 2.59; N7–Cl9 1.76, 2.57, 3.02; Cl9–H15 2.78, 1.91, 1.34